Easiest reactions found, calculated (gas phase, no zero-point energy; reactants and products apart; closed-shell steps only; from a machine-learned potential)

**C=CC1(C(C)=O)CCO1**
  C=CC(=C)C(C)=O.C=O   Ea = 204 ± 8 kJ/mol; reaction energy +45 ± 2 kJ/mol  (retro-[2+2] cycloaddition)
  C=C[C@@]12OCC[C@]1(C)O2   Ea = 214 ± 2 kJ/mol; reaction energy -13 ± 2 kJ/mol
  C=C.C=CC(=O)C(C)=O   Ea = 268 ± 2 kJ/mol; reaction energy +27 ± 2 kJ/mol  (retro-[2+2] cycloaddition)
**C=NN(C)/C(CC)=N/CC**
  C=[NH+][N-]C.CC=C=NCC   Ea = 292 ± 3 kJ/mol; reaction energy +252 ± 3 kJ/mol
  C#N.CC/N=C(\CC)NC   Ea = 298 ± 3 kJ/mol; reaction energy -47 ± 3 kJ/mol  (loss of hydrogen cyanide)
  C=C.C=NN(C)C(=N)CC   Ea = 342 ± 3 kJ/mol; reaction energy +79 ± 3 kJ/mol  (loss of ethylene)
  C.C=N/C(=C/C)N(C)N=C   Ea = 367 ± 3 kJ/mol; reaction energy +127 ± 3 kJ/mol  (loss of methane)
  C=NN=C.CC/C=N/CC   Ea = 404 ± 3 kJ/mol; reaction energy +104 ± 3 kJ/mol
**CSC1=C(Br)SCC(S)S1**
  CS[C-]1C(Br)SCC2S[S+]12   Ea = 162 ± 3 kJ/mol; reaction energy +95 ± 3 kJ/mol
  CSC(=S)C(Br)SCC=S   Ea = 168 ± 3 kJ/mol; reaction energy +41 ± 3 kJ/mol
  CSC1=C(Br)SCC([S-])[SH+]1   Ea = 172 ± 3 kJ/mol; reaction energy +163 ± 3 kJ/mol  ([1,3] hydrogen shift)
  CS/C(S)=C(\Br)SCC=S   Ea = 191 ± 3 kJ/mol; reaction energy +84 ± 3 kJ/mol
  C=CS.CSC(=S)C(=S)Br   Ea = 199 ± 3 kJ/mol; reaction energy +132 ± 3 kJ/mol  (retro-[4+2] cycloaddition)
  C=C(S)S/C(SC)=C(\S)Br   Ea = 295 ± 9 kJ/mol; reaction energy +76 ± 3 kJ/mol
  CSC(=S)C(Br)S/C=C/S   Ea = 308 ± 3 kJ/mol; reaction energy +42 ± 3 kJ/mol
  CS/C(Br)=C(/SC)SC=S   Ea = 354 ± 3 kJ/mol; reaction energy +62 ± 3 kJ/mol
**C=C/C=N/CC.N=CC1CO1**
  C=C[C@@H](/N=C/C)NC[C@@H]1CO1   Ea = 127 ± 3 kJ/mol; reaction energy -59 ± 3 kJ/mol  (addition)
  CC/N=C/C(C)N/C=C1\CO1   Ea = 195 ± 3 kJ/mol; reaction energy -27 ± 3 kJ/mol  (addition)
  CC/N=C/[C@@H](C)/N=C/[C@@H]1CO1   Ea = 221 ± 3 kJ/mol; reaction energy -90 ± 3 kJ/mol  (addition)
**CC(C)=NC(C)C**
  C=C(C)NC(C)C   Ea = 268 ± 2 kJ/mol; reaction energy +14 ± 2 kJ/mol  ([1,3] hydrogen shift)
  C=CC.CC(C)=N   Ea = 308 ± 2 kJ/mol; reaction energy +84 ± 2 kJ/mol  (loss of propene)
  CC(C)N1CC1C   Ea = 342 ± 9 kJ/mol; reaction energy +73 ± 2 kJ/mol
**C=C[C@@](C)(CC)[C@](C)(O)CC**
  CC[C@@]1(C)O[C@H](C)[C@@]1(C)CC   Ea = 290 ± 2 kJ/mol; reaction energy +4 ± 2 kJ/mol
  C=CC(C)(CC)C(=C)CC.O   Ea = 290 ± 2 kJ/mol; reaction energy +60 ± 2 kJ/mol  (loss of water)
  C=CC(C)CC.CCC(C)=O   Ea = 346 ± 2 kJ/mol; reaction energy +28 ± 2 kJ/mol
  C.C=CC(C)(CC)C(=O)CC   Ea = 360 ± 2 kJ/mol; reaction energy +21 ± 2 kJ/mol  (loss of methane)
  CC[C@]1(C)[C@@H](C)[C@H](C)[C@@]1(C)O   Ea = 405 ± 2 kJ/mol; reaction energy -18 ± 2 kJ/mol
  CC[C@]1(C)CCC[C@@]1(O)CC   Ea = 451 ± 2 kJ/mol; reaction energy -74 ± 2 kJ/mol
  CC[C@]1(C)CC[C@H](C)[C@@]1(C)O   Ea = 460 ± 2 kJ/mol; reaction energy -74 ± 2 kJ/mol
**C=CNCCF**
  C=CF.CC=N   Ea = 261 ± 2 kJ/mol; reaction energy +71 ± 2 kJ/mol
  C/C=N/CCF   Ea = 269 ± 2 kJ/mol; reaction energy -18 ± 2 kJ/mol  ([1,3] hydrogen shift)
  C=CNC=C.F   Ea = 270 ± 2 kJ/mol; reaction energy +41 ± 2 kJ/mol  (loss of hydrogen fluoride)
  C=CF.C=CN   Ea = 330 ± 2 kJ/mol; reaction energy +83 ± 2 kJ/mol
  FCC1CCN1   Ea = 395 ± 2 kJ/mol; reaction energy +33 ± 2 kJ/mol
  FC1CCNC1   Ea = 461 ± 2 kJ/mol; reaction energy -56 ± 2 kJ/mol
**C=C(N)C(C=N)OC**
  CO[C@@H]1C(=N)C[C@H]1N   Ea = 169 ± 2 kJ/mol; reaction energy +26 ± 2 kJ/mol
  C=C(N)/C=C/N.C=O   Ea = 210 ± 2 kJ/mol; reaction energy +35 ± 2 kJ/mol  (loss of formaldehyde)
  C=C(N)/C(=C\N)OC   Ea = 284 ± 2 kJ/mol; reaction energy -3 ± 2 kJ/mol  ([1,3] hydrogen shift)
  C#CN.CO/C=C/N   Ea = 298 ± 2 kJ/mol; reaction energy +201 ± 2 kJ/mol
  COC1CNCC1=N   Ea = 313 ± 9 kJ/mol; reaction energy -21 ± 2 kJ/mol
  C=C=N.C[OH+]/C=C/[NH-]   Ea = 389 ± 2 kJ/mol; reaction energy +446 ± 2 kJ/mol